Calculated reactions, lowest barriers found (gas phase, electronic energies; products apart; closed-shell steps only)

product, reaction energy, barrier (kcal/mol)

Start: O=N[C@]1(Br)C(=S)C[C@@H]1F
FC1CC(=S)ON=C1Br	-33.7 ± 0.6	33.8 ± 0.7
O/N=C(/Br)C(F)C=C=S	-15.8 ± 0.6	35.3 ± 0.6
Start: CCC(C)(C)N
C=C(C)CC.N	15.9 ± 0.4	72.8 ± 0.4
CC=C(C)C.N	14.9 ± 0.4	76.3 ± 0.4
C.CCC(C)=N	12.8 ± 0.4	85.3 ± 2.0
CC.CC(C)=N	14.9 ± 0.4	99.0 ± 0.4
CCC(C)CN	4.3 ± 0.4	115.3 ± 0.4
CC(C)(C)CN	1.6 ± 0.4	118.1 ± 0.5
C=CC(C)(C)N.[H][H]	36.6 ± 0.4	126.0 ± 0.4
Start: CCC(C)(C)c1ccco1
C=C.CC(C)=C1CC=CO1	42.4 ± 0.4	68.3 ± 0.4
CCC(C)(C)C=C=CC=O	30.0 ± 0.4	90.2 ± 0.4
C=C=CC(=O)C(C)(C)CC	28.7 ± 0.4	92.2 ± 0.4
Start: C[Si]1(C2=[S+][BH2-]2)CCSCC1
C[Si]1(C2BS2)CCSCC1	-21.6 ± 0.7	30.4 ± 0.7
C[SiH]1CCSCCBC1=S	8.0 ± 0.7	53.7 ± 0.7
B[C@H]1C[Si@@](C)(C=S)CCS1	11.6 ± 0.7	57.0 ± 0.7
C[Si]1(C2=[BH-][SH+]2)CCSCC1	4.2 ± 0.7	74.3 ± 2.1
BC[Si]1(C=S)CCSCC1	7.7 ± 0.7	75.4 ± 0.8
C=C[Si](C)(CCS)C1=[S+][BH2-]1	20.6 ± 0.7	76.5 ± 0.7
C[C@H]1SCC[Si@]1(C)C1=[S+][BH2-]1	1.9 ± 0.7	96.6 ± 0.7